Calculated relative energies of isomers, kJ/mol (electronic energies, gas phase; best shapes found; from a machine-learned potential, ±2 kJ/mol)

C=C(CBr)C(C)Cl  0
C=C[C@H](Br)[C@@H](C)Cl  6
CC/C(Br)=C(\C)Cl  6
C/C=C(/Br)C(C)Cl  7
C[C@H]1CC[C@@]1(Cl)Br  20
CC(Cl)C1(Br)CC1  33
C[C@H](Cl)[C@H]1C[C@H]1Br  35

O=CC(O)CCl  0
O=CC(Cl)CO  7
O[C@H]1OC[C@H]1Cl  56
O[C@H]1OC[C@@H]1Cl  59
OC[C@H]1O[C@@H]1Cl  93

C/C=C(\C(=S)CS)C(C)O  0
C/C=C(/C(=S)CS)C(C)O  6
C=CC(O)(CC)C(=S)CS  9
CC[C@]1(C(=S)CS)O[C@H]1C  36
CC[C@]1(/C(S)=C/S)O[C@H]1C  40

CC1=CC(C)(O)SC1  0
CC(=O)/C=C(/C)CS  26
CC(O)=C=C(C)CS  137

C=C(Cl)[C@H](S)[C@H](C)C=O  0
C[C@@]1(Cl)S[C@@H]1[C@@H]1C[C@H]1O  53
C=C(Cl)[C@H](S)[C@@H]1C[C@H]1O  73

CNCC1=CN=CC1  0
C/C=N/C#CCNC  143
C=CNC#CCNC  164

CN1[SiH2]CCC1=O  0
COC1=N[SiH2]CC1  76
COC1=CC[SiH2]N1  123
C/C=C(\N=[SiH2])OC  289
COC(=N)CC=[SiH2]  308

C=C1C(=N)NC=C1C  0
CC1=C2CNC2=NC1  156
CC1=CNC2=C1CN2  159
CC1=C2CNC2N=C1  176
CC1=C[N-]C2=C1C[NH2+]2  274

C[C@H](N)P1C[C@H]1C  0
CC(C)=PC(C)N  10
C=C(C)PC(C)N  13
CC1NC(C)(C)P1  21
C=C(C)[PH](N)=CC  89
C=C(C)[P-]C(C)[NH3+]  167

C=C(/C=C\N)OC(C)=S  0
C=C(/C=C/N)OC(C)=S  4
C=C=CC(N)SC(C)=O  21
C=C=CC(N)SC(=C)O  97